Lowest calculated barriers found (gas phase, no zero-point energy; products apart; closed-shell steps only; ±0.7 kcal/mol)

reaction, barrier, reaction energy (kcal/mol)
CCCC(=O)C(O)Cc1ccccc1 >> CCCC(=O)[C@H]1C[C@]2(C=CC=CC2)O1  83.8  43.5
CCCC(=O)C(O)Cc1ccccc1 >> CCCC(=O)C=O.Cc1ccccc1  98.8  20.7
Cc1ccc(CC(=O)C(O)[SiH3])cc1 >> Cc1ccc(C=C=O)cc1.OC[SiH3]  110.3  33.0